Calculated reactions, lowest barriers found (gas phase, no zero-point energy; reactants and products apart; closed-shell steps only)

# C/C(O)=C(\C)NO

| product | barrier (eV) | reaction energy (eV) |
|---|---|---|
| CC(=N)C(C)=O.O | 0.88 ± 0.02 | -1.55 ± 0.02 |

# CC/C=C(\Br)C(=S)C=O

| product | barrier (eV) | reaction energy (eV) |
|---|---|---|
| CCC/C(Br)=C1/SC1=O | 1.98 ± 0.03 | 0.13 ± 0.03 |
| O=C/C(S)=C(\Br)C1CC1 | 2.08 ± 0.03 | 0.24 ± 0.03 |
| C/C=C/[C@]1(Br)C(=S)[C@@H]1O | 3.06 ± 0.03 | 1.36 ± 0.03 |

# C=NN(C)CF.S=NC1CNC1

| product | barrier (eV) | reaction energy (eV) |
|---|---|---|
| CN(CF)N1CCNC/C=N/S1 | 1.57 ± 0.04 | -1.08 ± 0.04 |

# N[C@@]1(Cl)C[C@@H](S)C1

| product | barrier (eV) | reaction energy (eV) |
|---|---|---|
| Cl.N=C1CC(S)C1 | 1.09 ± 0.02 | 0.79 ± 0.02 |
| Cl.NC1=CC(S)C1 | 1.32 ± 0.02 | 0.91 ± 0.02 |
| CC(N)(Cl)CC=S | 3.02 ± 0.02 | -0.22 ± 0.02 |
| N.SC1C=C(Cl)C1 | 3.27 ± 0.02 | 1.07 ± 0.02 |

# C[C@H]1C[C@](F)(Br)[C@@H](S)C[C@H]1C

| product | barrier (eV) | reaction energy (eV) |
|---|---|---|
| C[C@H]1C=C(Br)[C@@H](S)C[C@H]1C.F | 2.87 ± 0.03 | 0.62 ± 0.03 |
| C=C[C@H](C)C[C@H](S)[C@@](C)(F)Br | 4.81 ± 0.04 | 0.83 ± 0.03 |
| C=CC[C@](F)(Br)[C@@H](S)CCC | 5.03 ± 0.03 | 0.98 ± 0.03 |

# NC1CCC(O)(O)CC1

| product | barrier (eV) | reaction energy (eV) |
|---|---|---|
| NC1CCC(=O)CC1.O | 1.99 ± 0.03 | 0.42 ± 0.03 |
| NC1CC=C(O)CC1.O | 3.21 ± 0.03 | 0.84 ± 0.03 |
| CCC(N)CCC(=O)O | 3.48 ± 0.03 | -0.12 ± 0.03 |
| CCC(O)(O)CCC=N | 4.46 ± 0.03 | 0.74 ± 0.03 |
| N[C@H]1CC[C@](O)(CO)C1 | 4.67 ± 0.03 | 0.47 ± 0.03 |
| CCC(O)(O)C/C=C\N | 5.04 ± 0.09 | 0.68 ± 0.03 |

# CCC(C)N(C)/C=C/N

| product | barrier (eV) | reaction energy (eV) |
|---|---|---|
| C/C=C\C.C/N=C\CN | 2.61 ± 0.03 | 0.86 ± 0.03 |
| C=CCC.CN/C=C/N | 3.04 ± 0.03 | 0.89 ± 0.03 |
| CCC(C)N(C)CC=N | 3.68 ± 0.03 | -0.04 ± 0.03 |

# CC(O)/C=C/N.S=C(Cl)C1=CC1

| product | barrier (eV) | reaction energy (eV) |
|---|---|---|
| C[C@H](O)[C@@H]1SC(Cl)=C2C[C@H]2[C@H]1N | 0.50 ± 0.04 | -1.88 ± 0.04 |
| C[C@H](O)[C@@H](C=N)S[C@H](Cl)C1=CC1 | 0.62 ± 0.04 | -0.71 ± 0.04 |

# C=C(C)/N=C(/CSC)C(=O)Br

| product | barrier (eV) | reaction energy (eV) |
|---|---|---|
| CSCC1(C(=O)Br)CC(C)=N1 | 1.31 ± 0.03 | 0.03 ± 0.03 |
| CSCC1=NC(C)(CBr)C1=O | 2.09 ± 0.03 | 0.24 ± 0.03 |
| C=C1CC(O)(Br)C(CSC)=N1 | 2.12 ± 0.03 | -0.45 ± 0.03 |
| CS/C=C(\N=C(C)C)C(=O)Br | 2.66 ± 0.04 | -0.41 ± 0.03 |
| CS/C=C(/N=C(C)C)C(=O)Br | 2.89 ± 0.04 | -0.23 ± 0.03 |
| C=C1COC(Br)C(CSC)=N1 | 3.33 ± 0.04 | 0.04 ± 0.03 |

# C=C1CC(=O)N(C)N1

| product | barrier (eV) | reaction energy (eV) |
|---|---|---|
| C=NC(=O)CC(C)=N | 2.51 ± 0.09 | -0.32 ± 0.02 |
| CN1C(=O)CC2CN21 | 2.79 ± 0.02 | 0.41 ± 0.02 |
| C=C1C=C(O)N(C)N1 | 3.14 ± 0.03 | 0.74 ± 0.02 |
| C=C1C=C([O-])[NH+](C)N1 | 3.18 ± 0.02 | 1.17 ± 0.02 |

# C=C(P)C1=CC1.CC1C(S)=C1Cl

| product | barrier (eV) | reaction energy (eV) |
|---|---|---|
| C[C@H]1[C@]2(S)[C@@H]3CC3=C(P)C[C@]12Cl | 0.53 ± 0.04 | -3.15 ± 0.04 |
| C[C@H]1[C@]2(Cl)[C@H]3CC3=C(P)C[C@]12S | 0.62 ± 0.04 | -3.03 ± 0.04 |
| C[C@H]1[C@@]2(Cl)[C@@H]3CC3=C(P)C[C@@]12S | 0.71 ± 0.04 | -3.01 ± 0.04 |
| C[C@H]1C(=S)[C@@]1(Cl)[C@](C)(P)C1=CC1 | 1.00 ± 0.09 | -1.47 ± 0.04 |
| C[C@H]1C(=S)[C@]1(Cl)C[C@H](P)C1=CC1 | 1.18 ± 0.04 | -1.57 ± 0.04 |

# C#COCCC(=C)C

| product | barrier (eV) | reaction energy (eV) |
|---|---|---|
| C=C=O.C=CC(=C)C | 1.40 ± 0.02 | -0.92 ± 0.01 |
| C#CO.C=CC(=C)C | 2.66 ± 0.01 | 0.54 ± 0.01 |